[R]C=O with cyclopentadiene (addition): computed barriers against R (gas phase, no zero-point energy; relative to separate molecules; lowest routes found; from a machine-learned potential)

R = acetoxy: C1=CCC=C1.CC(=O)OC=O → CC(=O)OC(O)C1C=CC=C1

barrier, kJ/mol
C1=CCC=C1.O=CO → OC(O)C1C=CC=C1: 153 ± 1
C1=CCC=C1.CC(C)C=O → CC(C)C(O)C1C=CC=C1: 126 ± 2
C1=CCC=C1.CC(=O)OC=O → CC(=O)OC(O)C1C=CC=C1: 151 ± 2
C1=CCC=C1.O=CBr → OC(Br)C1C=CC=C1: 139 ± 3
C1=CCC=C1.O=CB(O)O → OB(O)C(O)C1C=CC=C1: 115 ± 3
C1=CCC=C1.O=CCCO → OCCC(O)C1C=CC=C1: 133 ± 2
C1=CCC=C1.O=CCF → OC(CF)C1C=CC=C1: 109 ± 3
C1=CCC=C1.CC#CC=O → CC#CC(O)C1C=CC=C1: 114 ± 2
C1=CCC=C1.C=O → OCC1C=CC=C1: 105 ± 1
C#CCC=O.C1=CCC=C1 → C#CCC(O)C1C=CC=C1: 112 ± 2
C1=CCC=C1.O=CCl → OC(Cl)C1C=CC=C1: 132 ± 2
C1=CCC=C1.O=CC(F)(F)F → OC(C1C=CC=C1)C(F)(F)F: 96 ± 3
C1=CCC=C1.NC=O → NC(O)C1C=CC=C1: 132 ± 2